Isomers, calculated energies in eV (gas phase, electronic energies; best shapes found; ±0.03 eV)

| isomer | energy |
|---|---|
| CCNOCC(=O)S | 0.00 |
| CCNOCC(O)=S | 0.15 |
| CCN1OCC1(O)S | 0.76 |

---

| isomer | energy |
|---|---|
| C/C=C(Cl)/C(Cl)=N/CC | 0.00 |
| C[C@H](Cl)N1C=C(Cl)[C@H]1C | 0.84 |
| CCN1C(Cl)=C(Cl)C1C | 0.86 |